Computed reactant, transition state and product (gas phase, no zero-point energy; ±0.02 eV)

C=C(ON)N([SiH3])CC → C=C=NCC.NO[SiH3]

Start (Å)
C 1.212 0.857 -1.188
C 0.164 0.064 -0.910
O -0.835 -0.261 -1.796
N -0.762 0.315 -3.086
N -0.133 -0.578 0.271
Si -1.616 -1.484 0.425
C 0.771 -0.383 1.402
C 0.538 0.932 2.129
H 1.350 1.290 -2.162
H 1.943 1.076 -0.432
H 0.139 0.030 -3.462
H -0.704 1.319 -2.934
H -1.578 -1.951 1.824
H -2.817 -0.655 0.228
H -1.672 -2.648 -0.473
H 1.799 -0.451 1.041
H 0.623 -1.214 2.088
H 0.644 1.778 1.454
H -0.466 0.958 2.550
H 1.254 1.050 2.943

Saddle point (Å), 1.75 eV above the start
C 1.371 0.865 -1.437
C 0.609 0.157 -0.615
O -1.109 0.126 -1.192
N -1.476 0.047 -2.570
N 0.353 -0.634 0.341
Si -1.596 -1.248 -0.167
C 0.907 -0.475 1.684
C 0.859 0.951 2.201
H 0.958 1.660 -2.035
H 2.430 0.664 -1.460
H -0.582 -0.111 -3.037
H -1.759 0.992 -2.806
H -1.837 -1.134 1.293
H -2.993 -1.212 -0.681
H -1.080 -2.550 -0.623
H 1.932 -0.849 1.685
H 0.322 -1.132 2.328
H 1.422 1.620 1.553
H -0.170 1.304 2.250
H 1.289 0.999 3.200

Product (Å), 0.43 eV from the start
C 1.057 1.906 -1.550
C 1.262 0.712 -1.044
O -1.722 0.085 -0.669
N -1.521 -1.011 -1.611
N 1.404 -0.442 -0.675
Si -2.680 -0.595 0.499
C 1.596 -0.810 0.733
C 1.591 0.354 1.702
H 0.050 2.291 -1.589
H 1.884 2.497 -1.910
H -0.509 -1.109 -1.644
H -1.802 -0.612 -2.500
H -2.898 0.490 1.473
H -3.966 -1.050 -0.055
H -1.996 -1.725 1.155
H 2.534 -1.360 0.783
H 0.802 -1.518 0.971
H 2.410 1.040 1.493
H 0.657 0.912 1.632
H 1.699 -0.012 2.721

Bond lengths, start to saddle to product (Å; atoms in order): C2–O3 1.37, 1.81, 3.07; N5–Si6 1.74, 2.11, 4.25; O3–Si6 2.65, 1.78, 1.66